Computed reactions, easiest found (electronic energies, gas phase; reactants and products apart; closed-shell steps only)

O=C(F)ON1NN1S.O=C1[SiH2]CS1
* O=C(F)ON1NN1SC(=O)[SiH2]CS, ΔE -12.6 ± 0.9 kcal/mol, barrier 19.8 ± 0.9 kcal/mol
* O=C=[S+]C[SiH2]N(S)N[N-]OC(=O)F, ΔE -13.8 ± 2.2 kcal/mol, barrier 21.1 ± 2.2 kcal/mol
* O=CSC[SiH2]N1N(S)N1OC(=O)F, ΔE -23.4 ± 0.9 kcal/mol, barrier 37.6 ± 0.9 kcal/mol

* * *

C#CC(=S)OCC
* C#CC(=O)S.C=C, ΔE 18.0 ± 0.5 kcal/mol, barrier 47.6 ± 0.5 kcal/mol  (loss of ethylene)
* C#CC(=O)SCC, ΔE -10.9 ± 0.5 kcal/mol, barrier 48.7 ± 0.5 kcal/mol  ([1,3] shift of a group)
* C=C=C=S.CC=O, ΔE 17.3 ± 0.5 kcal/mol, barrier 59.1 ± 0.5 kcal/mol  (loss of acetaldehyde)
* C#CC(O)=S.C=C, ΔE 19.1 ± 0.5 kcal/mol, barrier 66.0 ± 0.5 kcal/mol  (loss of ethylene)
* C=C1CCOC1=S, ΔE -33.3 ± 0.5 kcal/mol, barrier 73.1 ± 2.1 kcal/mol
* CCOC=C=C=S, ΔE 0.2 ± 0.5 kcal/mol, barrier 73.8 ± 0.5 kcal/mol  ([1,3] shift of a group)
* C1COC2=C(C1)S2, ΔE 22.3 ± 0.5 kcal/mol, barrier 82.6 ± 0.5 kcal/mol

* * *

C[C@@H]1CC(C=C=O)=C[C@@H](O)O1
* C=C(C=C=O)/C=C/O.CC=O, ΔE 32.6 ± 0.4 kcal/mol, barrier 51.0 ± 0.5 kcal/mol  (retro-[4+2] cycloaddition)
* CC1C=C(C=C=O)C=CO1.O, ΔE 16.4 ± 0.4 kcal/mol, barrier 63.4 ± 0.5 kcal/mol  (loss of water)
* CC1C/C(=C/C(=O)O)C=CO1, ΔE -24.6 ± 0.4 kcal/mol, barrier 66.0 ± 0.4 kcal/mol  ([1,5] shift of a group)
* C=C(C=C=O)CC(C)OC=O, ΔE -0.7 ± 0.4 kcal/mol, barrier 68.9 ± 2.1 kcal/mol

* * *

CC1=N[SiH2]N2CC(=S)ON12
* C=C1N[SiH2]N2CC(=S)ON12, ΔE 11.5 ± 0.7 kcal/mol, barrier 77.4 ± 0.7 kcal/mol  ([1,3] hydrogen shift)

* * *

N#CC/C=C/O.P
* N=C(P)C/C=C/O, ΔE -4.7 ± 0.5 kcal/mol, barrier 53.5 ± 0.5 kcal/mol  (addition)
* N#CC/C=C/OP.[H][H], ΔE 8.2 ± 0.5 kcal/mol, barrier 70.3 ± 0.5 kcal/mol

* * *

CC(=O)/C=C/O.S
* CC(O)(S)/C=C/O, ΔE -3.9 ± 0.5 kcal/mol, barrier 33.6 ± 0.5 kcal/mol  (addition)
* CC(=O)CC=O.S, ΔE -2.6 ± 0.5 kcal/mol, barrier 54.1 ± 0.5 kcal/mol  (hydrogen shift, carried by another molecule)
* C/C(=C/CO)OS, ΔE 20.3 ± 0.5 kcal/mol, barrier 54.4 ± 2.1 kcal/mol  (addition)

* * *

O=C=C1C(=O)NCCC1P
* O=C[C@@]12P[C@@H]1CCNC2=O, ΔE -6.2 ± 0.7 kcal/mol, barrier 44.1 ± 0.7 kcal/mol
* O=C=C1C(O)=NCCC1P, ΔE 10.0 ± 0.7 kcal/mol, barrier 44.5 ± 0.7 kcal/mol  ([1,3] hydrogen shift)
* O=C1NCC[C@@H]2PC(=O)[C@H]12, ΔE -3.9 ± 0.7 kcal/mol, barrier 62.2 ± 0.7 kcal/mol
* O=C=CC(P)CCN=C=O, ΔE 18.5 ± 0.7 kcal/mol, barrier 87.6 ± 0.7 kcal/mol
* O=C1O[C@@H]2N3CC[C@@H](P)[C@@]123, ΔE 44.0 ± 0.7 kcal/mol, barrier 101.1 ± 0.7 kcal/mol
* C=NC(=O)C(=C=O)C(C)P, ΔE 23.0 ± 0.7 kcal/mol, barrier 113.6 ± 0.7 kcal/mol

* * *

CC1=CC(=O)P2CC12O
* CC1=CC(=O)PCC1=O, ΔE -10.1 ± 0.6 kcal/mol, barrier 48.7 ± 0.6 kcal/mol
* CC1=CC(=O)P(C)C1=O, ΔE -15.4 ± 0.6 kcal/mol, barrier 75.8 ± 0.7 kcal/mol
* C[C@@H](C=C=O)[C@@]1(O)C=P1, ΔE 37.4 ± 0.6 kcal/mol, barrier 80.5 ± 0.6 kcal/mol

* * *

CNC(=N)/C(C)=C(\Cl)CF
* CNC1=C(C)C(Cl)(CF)N1, ΔE 17.1 ± 0.7 kcal/mol, barrier 57.4 ± 0.7 kcal/mol  (ring closure (ring of 4))
* C/C(=C\CF)C(=N)NCCl, ΔE -0.9 ± 0.7 kcal/mol, barrier 58.8 ± 0.7 kcal/mol
* C=C(Cl)C(=C)C(=N)NC.F, ΔE 9.0 ± 0.7 kcal/mol, barrier 75.4 ± 0.7 kcal/mol  (loss of hydrogen fluoride)
* C[C@@H]1C(=N)N(C)[C@@]1(Cl)CF, ΔE -1.2 ± 0.7 kcal/mol, barrier 81.0 ± 2.1 kcal/mol

* * *

COC(=O)/C=C\O.F
* CO/C(O)=C/C(O)F, ΔE 16.5 ± 0.6 kcal/mol, barrier 34.2 ± 0.6 kcal/mol  (addition)
* COC(O)(F)/C=C\O, ΔE 12.1 ± 0.6 kcal/mol, barrier 35.3 ± 0.6 kcal/mol  (addition)
* COC(=O)CC(O)F, ΔE -10.9 ± 0.6 kcal/mol, barrier 37.2 ± 0.6 kcal/mol  (addition)
* COC(=O)C(F)CO, ΔE 3.8 ± 0.6 kcal/mol, barrier 68.4 ± 0.6 kcal/mol  (addition)

* * *

CNC.O/C=C/F
* CNC.O=CCF, ΔE -10.3 ± 0.5 kcal/mol, barrier 16.0 ± 0.5 kcal/mol  (hydrogen shift, carried by another molecule)

* * *

C=CO.CS/C=C\O
* CSCC(O)CC=O, ΔE -28.2 ± 0.6 kcal/mol, barrier 27.3 ± 0.6 kcal/mol  (addition)
* CS[C@@H](C=O)[C@H](C)O, ΔE -27.6 ± 0.6 kcal/mol, barrier 29.3 ± 0.6 kcal/mol  (addition)
* CSC(CO)CC=O, ΔE -24.8 ± 0.6 kcal/mol, barrier 38.2 ± 0.6 kcal/mol  (addition)
* CSC(C=O)CCO, ΔE -24.7 ± 0.6 kcal/mol, barrier 38.2 ± 0.6 kcal/mol  (addition)
* CS/C=C\OC(C)O, ΔE -18.1 ± 0.6 kcal/mol, barrier 43.2 ± 0.6 kcal/mol  (addition)
* C=COC(O)CSC, ΔE -16.0 ± 0.6 kcal/mol, barrier 43.3 ± 0.6 kcal/mol  (addition)